Reactions found by calculation (electronic energies, gas phase; products apart)

C=CN1CN2C1=N[O:1][N:2]2CO>>C=CN1C[N+](=[N:2]/CO)/C1=N\[O-:1]
broken O1–N2
ΔE = -8.8 ± 0.8 kcal/mol, Ea = 25.4 ± 2.2 kcal/mol

---

CC(=[CH2:1])[O:2][CH:3](CO)[CH3:4]>>CC([CH3:1])=[O:2].OC[CH:3]=[CH2:4]
broken O2–C3, C4–H5; formed C1–H5
ΔE = 7.1 ± 0.3 kcal/mol, Ea = 45.0 ± 0.4 kcal/mol

CC(=[CH2:1])[O:2][CH:3](C)[CH2:4]O>>C/[CH:3]=[CH:4]\O.CC([CH3:1])=[O:2]
broken O2–C3, C4–H5; formed C1–H5
ΔE = 1.4 ± 0.3 kcal/mol, Ea = 49.3 ± 0.3 kcal/mol

CC(C[OH:3])O[C:2](C)=[CH2:1]>>CC1C[O:3][C:2](C)([CH3:1])O1
broken O3–H4; formed C1–H4, C2–O3
ΔE = -16.8 ± 0.3 kcal/mol, Ea = 49.4 ± 0.3 kcal/mol

C=C(C)[O:1][CH:2](CO)[CH3:3]>>C=C(C)[OH:1].OC[CH:2]=[CH2:3]
broken O1–C2, C3–H4; formed O1–H4
ΔE = 18.1 ± 0.3 kcal/mol, Ea = 65.0 ± 0.3 kcal/mol

CC(=[CH2:1])[O:2][CH:3](C)CO>>CC([CH2:1][CH:3](C)CO)=[O:2]
broken O2–C3; formed C1–C3
ΔE = -19.7 ± 0.3 kcal/mol, Ea = 66.5 ± 0.3 kcal/mol

C=C(C)[O:1][CH:2](C)[CH2:3]O>>C/[CH:2]=[CH:3]/O.C=C(C)[OH:1]
broken O1–C2, C3–H4; formed O1–H4
ΔE = 12.6 ± 0.3 kcal/mol, Ea = 68.7 ± 0.3 kcal/mol